Computed reactant, transition state and product (gas phase, no zero-point energy; from a machine-learned potential, ±3 kJ/mol)

C=C[C@@H](N)[C@@H]1OC(=N)C[C@H]1C → C=C[C@@H](N)[C@H](O)[C@H](C)CC#N

Reactant (Å):
C -2.34 -0.85 1.76
C -2.46 -0.58 0.46
C -1.37 -0.17 -0.49
N -1.58 1.17 -1.06
C 0.03 -0.23 0.11
O 0.17 0.84 1.07
C 1.43 1.36 1.00
N 1.84 2.34 1.70
C 2.23 0.60 -0.01
C 1.16 -0.03 -0.90
C 1.58 -1.30 -1.60
H -1.39 -0.80 2.27
H -3.20 -1.11 2.35
H -3.45 -0.63 0.01
H -1.37 -0.87 -1.33
H -2.47 1.19 -1.54
H -1.64 1.83 -0.30
H 0.16 -1.18 0.63
H 1.09 2.66 2.32
H 2.80 -0.17 0.50
H 2.93 1.25 -0.53
H 0.82 0.71 -1.63
H 0.75 -1.75 -2.15
H 1.94 -2.04 -0.88
H 2.38 -1.11 -2.31

Transition state (Å), 282 kJ/mol above it:
C -2.37 -0.56 1.79
C -2.47 -0.43 0.47
C -1.36 -0.12 -0.50
N -1.61 1.10 -1.27
C 0.01 -0.00 0.15
O 0.11 1.20 0.89
C 1.90 1.19 1.11
N 1.97 1.22 2.31
C 2.31 0.86 -0.27
C 1.15 0.04 -0.89
C 1.59 -1.36 -1.31
H -1.43 -0.45 2.31
H -3.25 -0.77 2.39
H -3.45 -0.54 0.01
H -1.31 -0.95 -1.22
H -2.52 1.05 -1.72
H -1.63 1.88 -0.63
H 0.17 -0.86 0.81
H 0.69 1.17 2.06
H 3.24 0.29 -0.22
H 2.48 1.78 -0.82
H 0.77 0.58 -1.76
H 0.75 -1.93 -1.71
H 1.99 -1.91 -0.46
H 2.35 -1.32 -2.09

Product (Å), at +24 kJ/mol:
C -2.49 -0.47 1.72
C -2.49 -0.47 0.39
C -1.34 -0.17 -0.54
N -1.64 0.90 -1.49
C -0.04 0.19 0.18
O -0.21 1.50 0.71
C 2.63 0.63 1.17
N 2.79 0.37 2.28
C 2.33 0.95 -0.23
C 1.16 0.11 -0.76
C 1.60 -1.33 -0.98
H -1.60 -0.26 2.30
H -3.39 -0.69 2.27
H -3.43 -0.68 -0.13
H -1.16 -1.07 -1.13
H -2.49 0.68 -2.00
H -1.82 1.75 -0.97
H 0.12 -0.52 1.00
H 0.21 1.54 1.57
H 3.23 0.77 -0.83
H 2.09 2.01 -0.28
H 0.87 0.56 -1.71
H 0.78 -1.95 -1.35
H 1.94 -1.77 -0.04
H 2.41 -1.39 -1.70

Bond lengths, start to saddle to product (Å; atoms in order): O6-C7 1.37, 1.80, 3.01; N8-H19 1.02, 1.31, 2.92; O6-H19 2.39, 1.31, 0.96